Lowest calculated barriers found (electronic energies, gas phase; reactants and products apart; closed-shell steps only)

Start: CC(Cl)CNCS
- C=NCC(C)Cl.S: ΔE 16.9 ± 0.5 kcal/mol; activation energy 42.8 ± 0.5 kcal/mol
- C=CCNCS.Cl: ΔE 21.3 ± 0.5 kcal/mol; activation energy 55.3 ± 0.5 kcal/mol
- C/C=C\NCS.Cl: ΔE 15.6 ± 0.5 kcal/mol; activation energy 59.1 ± 0.5 kcal/mol
- SCNCCCCl: ΔE 2.8 ± 0.5 kcal/mol; activation energy 74.9 ± 0.5 kcal/mol

* * *

Start: C[O+](CC(F)(F)F)[B-](F)(F)F
- CF.FB(F)OCC(F)(F)F: ΔE 27.4 ± 0.8 kcal/mol; activation energy 62.7 ± 0.8 kcal/mol
- COB(F)F.FCC(F)(F)F: ΔE 27.3 ± 0.8 kcal/mol; activation energy 71.2 ± 0.8 kcal/mol
- COC(B(F)F)C(F)(F)F.F: ΔE 47.9 ± 0.8 kcal/mol; activation energy 86.9 ± 0.8 kcal/mol

* * *

Start: CCC#CCC=C=N
- CC/C=C1\CC1C#N: ΔE -20.6 ± 0.6 kcal/mol; activation energy 38.8 ± 0.6 kcal/mol
- CCC1=CC=CC1=N: ΔE -41.7 ± 0.6 kcal/mol; activation energy 70.1 ± 0.6 kcal/mol

* * *

Start: C=C[C@@](C)(OSC)[C@H](C)P
- C/C=C(\C)OSC.CC=P: ΔE 19.9 ± 0.7 kcal/mol; activation energy 46.2 ± 0.7 kcal/mol
- CSOC1(C)[C@H](C)P[C@H]1C: ΔE -11.7 ± 0.7 kcal/mol; activation energy 76.5 ± 0.7 kcal/mol
- CSO[C@]1(C)CCP[C@H]1C: ΔE -24.6 ± 0.7 kcal/mol; activation energy 80.6 ± 0.7 kcal/mol
- CSO[C@]1([C@H](C)P)C[C@@H]1C: ΔE 6.3 ± 0.7 kcal/mol; activation energy 83.0 ± 2.1 kcal/mol
- C.C=CC(C)(C=P)OSC: ΔE 20.6 ± 0.7 kcal/mol; activation energy 90.1 ± 2.1 kcal/mol
- C[C@H](P)[C@@]1(C)CCCSO1: ΔE -21.1 ± 0.7 kcal/mol; activation energy 97.3 ± 0.7 kcal/mol

* * *

Start: CC1=NCCC1(P)N(N)CF
- CC1=NCCC1=P.NNCF: ΔE 18.9 ± 0.8 kcal/mol; activation energy 50.8 ± 0.8 kcal/mol
- C[C@@]12NCC[C@]1(P)N(CF)N2: ΔE 11.6 ± 0.8 kcal/mol; activation energy 68.0 ± 0.8 kcal/mol
- C=C=NCCC(P)N(N)CF: ΔE 32.4 ± 0.8 kcal/mol; activation energy 99.5 ± 0.8 kcal/mol

* * *

Start: C#CB(N)CC.COC(O)OCl
- CCB(N)/C=C/OC(OC)OCl: ΔE -20.9 ± 0.8 kcal/mol; activation energy 60.2 ± 0.9 kcal/mol